Lowest calculated barriers found (electronic energies, gas phase; products apart; machine-learned potential)

**OC1(SF)CCC1**

| product | barrier (kcal/mol) | reaction energy (kcal/mol) |
|---|---|---|
| FS.O=C1CCC1 | 50 ± 1 | 16 ± 1 |
| O[C-]1CCC[S+]1F | 52 ± 1 | 2 ± 1 |
| FS.OC1=CCC1 | 55 ± 1 | 30 ± 1 |
| C1CC2(C1)OS2.F | 62 ± 2 | 20 ± 1 |
| CCCC(=O)SF | 74 ± 1 | -20 ± 1 |
| FSC1=CCC1.O | 74 ± 1 | 19 ± 1 |